Easiest reactions found, calculated (gas phase, no zero-point energy; products apart; from a machine-learned potential, ±0.6 kcal/mol)

**CC1=C(N)OC(F)=CC1**
* CC(=C=[NH2+])C/C=C(\[O-])F, ΔE = 42 kcal/mol   barrier 47 kcal/mol
* CC1=C(N)C(C(=O)F)C1, ΔE = -5 kcal/mol   barrier 52 kcal/mol
* C=C1CC[C@]2(F)O[C@]12N, ΔE = 7 kcal/mol   barrier 87 kcal/mol
* C[C@]12C[C@H]1[C@@H](F)OC2=N, ΔE = -4 kcal/mol   barrier 92 kcal/mol

**CC[C@H]1C=C(CF)N(C)[C@@H]1Cl**
* CCc1cc(CF)n(C)c1.Cl, ΔE = -3 kcal/mol   barrier 21 kcal/mol
* CC/C(=C/C(CF)=N/C)CCl, ΔE = 16 kcal/mol   barrier 90 kcal/mol